Calculated reaction energies (gas phase, electronic energies; products apart, ions in contact; from a machine-learned potential, ±0.03 eV)

reaction, reaction energy (eV)
C=CCN(C)C(C)(Cl)NC>>C=CCN(C)/C(C)=[NH+]/C.[Cl-],-0.13
C=CCN(C)C(C)(Cl)NC>>CC1=[N+](C)C(C)CN1C.[Cl-],-1.18
C=CCN(C)C(C)(Cl)NC>>C=CC.C=NC(C)(Cl)NC,+0.51
CON(CO)[Si](C)(NO)OF>>CON(CO)[Si](C)(F)ONO,-3.63
CON(CO)[Si](C)(NO)OF>>C=O.CON[Si](C)(NO)OF,+0.91